Easiest reactions found, calculated (gas phase, no zero-point energy; products apart, ions in contact; closed-shell steps only; machine-learned potential, ±0.7 kcal/mol)

reactant: C/C(=C\N)C(Cl)(Cl)C(C)(C)F
product: C=C(C)C(Cl)(Cl)/C(C)=C/N.F
barrier: 60.7 kcal/mol
reaction energy: 15.8 kcal/mol

reactant: C/C(=C\N)C(Cl)(Cl)C(C)(C)F
product: C=C(C)F.CC(CN)=C(Cl)Cl
barrier: 66.1 kcal/mol
reaction energy: 30.3 kcal/mol

reactant: C/C(=C\N)C(Cl)(Cl)C(C)(C)F
product: CC(C=N)C(Cl)(Cl)C(C)(C)F
barrier: 66.2 kcal/mol
reaction energy: 1.4 kcal/mol

reactant: C[C@@H]([C@H](N)CO)[C@H](Cl)CS
product: C[C@H](/C=C/S)[C@H](N)CO.Cl
barrier: 57.3 kcal/mol
reaction energy: 19.1 kcal/mol

reactant: C[C@@H]([C@H](N)CO)[C@H](Cl)CS
product: C/C(=C\CS)C([NH3+])CO.[Cl-]
barrier: 70.8 kcal/mol
reaction energy: 9.0 kcal/mol

reactant: C[C@@H]([C@H](N)CO)[C@H](Cl)CS
product: C[C@@H]([C@H]([NH3+])[CH-]O)[C@H](Cl)CS
barrier: 76.3 kcal/mol
reaction energy: 70.9 kcal/mol

reactant: C[C@@H]([C@H](N)CO)[C@H](Cl)CS
product: C=C(N)[C@H](C)[C@H](Cl)CS.O
barrier: 77.9 kcal/mol
reaction energy: 6.7 kcal/mol

reactant: C[C@@H]([C@H](N)CO)[C@H](Cl)CS
product: C=C(Cl)[C@@H](C)[C@H](N)CO.S
barrier: 80.4 kcal/mol
reaction energy: 19.0 kcal/mol

reactant: C[C@@H]([C@H](N)CO)[C@H](Cl)CS
product: C=S.C[C@H](CCl)[C@H](N)CO
barrier: 88.6 kcal/mol
reaction energy: 27.3 kcal/mol

reactant: C[C@@H]([C@H](N)CO)[C@H](Cl)CS
product: C[C@@H](C[C@H](N)O)[C@H](Cl)CS
barrier: 97.1 kcal/mol
reaction energy: -6.7 kcal/mol

reactant: C[C@@H]([C@H](N)CO)[C@H](Cl)CS
product: C=O.C[C@@H](CN)[C@H](Cl)CS
barrier: 103.2 kcal/mol
reaction energy: 21.6 kcal/mol

reactant: C[C@@H]([C@H](N)CO)[C@H](Cl)CS
product: CCC(Cl)CS.N=CCO
barrier: 108.9 kcal/mol
reaction energy: 16.9 kcal/mol

reactant: OC1(Br)C=CCCC1
product: Br.O=C1C=CCCC1
barrier: 20.6 kcal/mol
reaction energy: 7.3 kcal/mol

reactant: OC1(Br)C=CCCC1
product: Br.OC1=CC=CCC1
barrier: 28.9 kcal/mol
reaction energy: 18.0 kcal/mol

reactant: OC1(Br)C=CCCC1
product: BrC1=CC=CCC1.O
barrier: 72.6 kcal/mol
reaction energy: 15.3 kcal/mol

reactant: OC1(Br)C=CCCC1
product: OC1C=C(Br)CCC1
barrier: 74.7 kcal/mol
reaction energy: 4.1 kcal/mol

reactant: OC1(Br)C=CCCC1
product: Br[C@@]12CCCC[C@@H]1O2
barrier: 75.0 kcal/mol
reaction energy: 14.0 kcal/mol

reactant: OC1(Br)C=CCCC1
product: BrC1=CCCC=C1.O
barrier: 75.5 kcal/mol
reaction energy: 16.4 kcal/mol